Computed reactions, easiest found (gas phase, no zero-point energy; ±2 kJ/mol)

C[C@@H]1C[C@H]2CC[Si@]21O

| product | barrier (kJ/mol) | reaction energy (kJ/mol) | kind |
|---|---|---|---|
| CC[C@@H]1C[C@@H](C)[Si]1=O | 224 | +45 |  |
| CCCC1CC[Si]1=O | 225 | +40 |  |